Easiest reactions found, calculated (electronic energies, gas phase; products apart)

# CCC(O)N[SiH3]
→ CCC=O.N[SiH3]: ΔE 47 ± 2 kJ/mol, barrier 187 ± 2 kJ/mol
→ CC/C=N/[SiH3].O: ΔE 65 ± 2 kJ/mol, barrier 237 ± 2 kJ/mol
→ CC/C=N\[SiH3].O: ΔE 77 ± 2 kJ/mol, barrier 238 ± 2 kJ/mol
→ C/C=C\N[SiH3].O: ΔE 59 ± 2 kJ/mol, barrier 253 ± 2 kJ/mol
→ OC1CC[SiH2]N1.[H][H]: ΔE 52 ± 2 kJ/mol, barrier 310 ± 2 kJ/mol
→ CCC(=O)N[SiH3].[H][H]: ΔE 24 ± 2 kJ/mol, barrier 329 ± 2 kJ/mol
→ C/C=C\O.N[SiH3]: ΔE 82 ± 2 kJ/mol, barrier 331 ± 2 kJ/mol
→ C/C=C/O.N[SiH3]: ΔE 83 ± 2 kJ/mol, barrier 337 ± 2 kJ/mol
→ CC.O/C=N/[SiH3]: ΔE 43 ± 2 kJ/mol, barrier 392 ± 2 kJ/mol
→ CC.O/C=N\[SiH3]: ΔE 58 ± 2 kJ/mol, barrier 402 ± 2 kJ/mol

# CC1(C)CC12C=N2
→ C=C(C)CC1=CN1: ΔE 64 ± 2 kJ/mol, barrier 206 ± 2 kJ/mol
→ C1=CN=1.C=C(C)C: ΔE 166 ± 2 kJ/mol, barrier 208 ± 2 kJ/mol
→ C=C(C)CC1=NC1: ΔE -79 ± 2 kJ/mol, barrier 215 ± 2 kJ/mol

# FC1=CC2NC=C12
→ N=CC1=CC=C1F: ΔE -51 ± 2 kJ/mol, barrier 74 ± 2 kJ/mol
→ FC1=C=CNC=C1: ΔE -208 ± 2 kJ/mol, barrier 128 ± 9 kJ/mol
→ FC1=C2C=NC2C1: ΔE -10 ± 2 kJ/mol, barrier 182 ± 2 kJ/mol

# OC=C=NC1=CNCC1
→ O=C/C=N/C1=CNCC1: ΔE -113 ± 3 kJ/mol, barrier 200 ± 3 kJ/mol
→ C1=CNCC1.N#CC=O: ΔE -35 ± 3 kJ/mol, barrier 223 ± 3 kJ/mol
→ O/C=C\[N-]C1=CC[NH+]=C1: ΔE 21 ± 9 kJ/mol, barrier 276 ± 9 kJ/mol
→ N=CC1(N=C=CO)CC1: ΔE 61 ± 3 kJ/mol, barrier 287 ± 9 kJ/mol
→ O/C=C\N=C1/C=NCC1: ΔE -116 ± 3 kJ/mol, barrier 342 ± 3 kJ/mol